Calculated start, saddle point and product (electronic energies, gas phase; machine-learned potential, ±0.6 kcal/mol)

COC(C)/C(N)=N\P → COC(C)C(=N)NP ([1,3] hydrogen shift)

Reactant (Å):
C -0.119 -0.935 -2.250
O -1.040 -0.651 -1.211
C -0.498 0.231 -0.248
C -1.645 0.770 0.583
C 0.521 -0.473 0.638
N 0.201 -1.772 0.907
N 1.545 0.071 1.176
P 2.044 1.664 0.818
H -0.610 -1.624 -2.930
H 0.793 -1.396 -1.862
H 0.150 -0.022 -2.788
H 0.019 1.054 -0.758
H -2.348 1.296 -0.059
H -2.160 -0.052 1.075
H -1.272 1.453 1.344
H -0.437 -2.228 0.280
H 0.901 -2.325 1.368
H 0.942 2.451 1.255
H 2.760 1.891 2.010

Transition state (Å), 43.3 kcal/mol above it:
C 0.060 -1.126 -2.300
O -0.982 -0.708 -1.438
C -0.543 0.228 -0.479
C -1.767 0.909 0.105
C 0.237 -0.453 0.614
N 0.160 -1.713 0.957
N 1.111 0.094 1.465
P 1.610 1.716 1.461
H -0.372 -1.842 -2.994
H 0.870 -1.605 -1.744
H 0.464 -0.278 -2.860
H 0.105 0.976 -0.950
H -2.324 1.395 -0.694
H -2.407 0.171 0.584
H -1.471 1.656 0.840
H -0.448 -2.365 0.483
H 1.035 -1.226 1.837
H 1.410 2.038 2.824
H 3.001 1.537 1.632

Product (Å), at 1.5 kcal/mol:
C 0.034 -1.151 -2.311
O -0.990 -0.738 -1.425
C -0.518 0.136 -0.426
C -1.721 0.849 0.160
C 0.222 -0.645 0.656
N 0.056 -1.888 0.878
N 1.100 0.058 1.465
P 1.506 1.709 1.357
H -0.421 -1.820 -3.035
H 0.831 -1.679 -1.782
H 0.460 -0.290 -2.832
H 0.165 0.866 -0.874
H -2.228 1.415 -0.618
H -2.412 0.117 0.575
H -1.418 1.534 0.951
H -0.617 -2.251 0.208
H 1.489 -0.531 2.186
H 1.305 2.097 2.702
H 2.907 1.614 1.510

Changing bonds at start, saddle and product (Å; atoms numbered as listed): N6–H17 1.00, 1.33, 2.37; N7–H17 2.49, 1.37, 1.01


CNC(=C=O)SN(C)N → CN=N.CNC(=S)C=O

Reactant (Å):
C -2.313 -0.743 0.812
N -1.375 -0.816 -0.299
C -0.035 -1.103 0.088
C 0.329 -1.518 1.295
O 0.681 -1.830 2.361
S 1.326 -0.941 -0.997
N 1.768 0.716 -0.978
C 0.726 1.622 -1.451
N 2.258 1.198 0.266
H -2.340 -1.648 1.430
H -3.312 -0.566 0.420
H -2.043 0.099 1.449
H -1.681 -1.494 -0.985
H 1.172 2.606 -1.566
H -0.113 1.682 -0.752
H 0.358 1.261 -2.407
H 3.119 0.703 0.458
H 1.598 0.958 1.007

Transition state (Å), 26.0 kcal/mol above it:
C -2.328 -1.034 0.848
N -1.275 -0.768 -0.120
C 0.021 -1.086 0.169
C 0.602 -0.603 1.404
O 0.755 -0.920 2.539
S 1.194 -1.462 -0.942
N 1.958 0.907 -1.057
C 0.749 1.574 -1.535
N 2.123 1.143 0.207
H -2.640 -2.080 0.837
H -3.185 -0.402 0.636
H -1.965 -0.796 1.846
H -1.507 -0.901 -1.093
H 0.979 2.632 -1.668
H -0.076 1.484 -0.820
H 0.465 1.140 -2.488
H 2.986 0.690 0.508
H 1.271 0.668 0.882

Product (Å), at -13.1 kcal/mol:
C -2.616 -0.935 0.804
N -1.621 -1.252 -0.213
C -0.296 -1.299 -0.075
C 0.303 -1.051 1.287
O -0.277 -1.294 2.318
S 0.761 -1.695 -1.277
N 2.635 1.744 -0.895
C 1.279 2.004 -1.358
N 2.667 1.321 0.273
H -2.764 -1.766 1.487
H -3.545 -0.710 0.290
H -2.312 -0.067 1.381
H -1.952 -1.504 -1.131
H 1.242 3.030 -1.718
H 0.546 1.840 -0.568
H 1.086 1.340 -2.199
H 3.657 1.165 0.498
H 1.336 -0.685 1.247

Bond lengths, start to saddle to product (Å; atoms in order): S6–N7 1.71, 2.49, 3.94; N9–H18 1.02, 1.19, 2.60; C4–H18 2.80, 1.53, 1.10